Computed reactant, transition state and product (gas phase, electronic energies; from a machine-learned potential, ±2 kJ/mol)

CCO[C@]1(Br)C[Si@@H](C)N2NP21 → Br.CCOC1=C[SiH](C)N2NP12 (loss of hydrogen bromide)

23
reactant, positions in Å
C 1.5 -2.4 2.7
C 1.3 -1.0 2.1
O 0.4 -1.3 0.9
C -0.1 -0.1 0.3
Br -1.5 0.7 1.5
C -0.7 -0.5 -1.0
Si -0.9 1.1 -2.0
C -2.4 2.0 -1.8
N 0.5 2.0 -1.3
N 1.6 1.0 -1.4
P 1.0 1.4 0.2
H 0.6 -2.8 3.1
H 2.2 -2.3 3.6
H 2.0 -3.1 2.0
H 2.2 -0.6 1.8
H 0.8 -0.4 2.8
H -1.7 -1.0 -0.8
H -0.1 -1.2 -1.5
H -0.6 0.8 -3.4
H -2.4 3.0 -2.4
H -2.7 2.2 -0.8
H -3.3 1.5 -2.2
H 2.5 1.6 -1.6

23
transition state, 118 kJ/mol above the reactant
C 1.8 -2.5 2.5
C 1.6 -1.2 1.8
O 0.6 -1.4 0.8
C 0.2 -0.4 0.1
Br -2.2 1.0 1.6
C -0.9 -0.4 -0.8
Si -0.9 1.1 -1.9
C -2.5 1.9 -2.0
N 0.3 2.0 -1.1
N 1.6 1.3 -1.2
P 0.9 1.4 0.4
H 0.8 -2.9 2.9
H 2.5 -2.4 3.3
H 2.2 -3.3 1.8
H 2.5 -0.8 1.4
H 1.1 -0.5 2.5
H -1.6 0.1 0.2
H -1.3 -1.4 -1.0
H -0.4 0.7 -3.3
H -2.4 2.8 -2.6
H -2.8 2.2 -1.0
H -3.3 1.3 -2.4
H 2.3 2.0 -1.3

23
product, 70 kJ/mol relative to the reactant
C 1.6 -2.4 2.7
C 1.4 -1.1 1.9
O 0.4 -1.4 0.9
C 0.2 -0.4 -0.1
Br -2.5 0.6 2.1
C -0.6 -0.5 -1.1
Si -0.7 1.0 -2.1
C -2.3 1.9 -2.0
N 0.5 2.0 -1.3
N 1.8 1.3 -1.4
P 1.0 1.3 0.1
H 0.6 -2.7 3.1
H 2.3 -2.3 3.5
H 1.9 -3.2 2.0
H 2.4 -0.8 1.4
H 1.1 -0.3 2.5
H -1.9 0.0 0.9
H -1.1 -1.5 -1.2
H -0.3 0.8 -3.5
H -2.3 2.8 -2.6
H -2.6 2.1 -1.0
H -3.2 1.3 -2.4
H 2.5 2.1 -1.4

Bond lengths, start to saddle to product (Å; atoms in order): C4–Br5 2.06, 3.20, 3.60; C6–H17 1.09, 1.33, 2.46; Br5–H17 2.88, 1.80, 1.42


C=CCC(C)C(=O)OC → C=CC.C=CC(=O)OC (loss of propene)

21
reactant, positions in Å
C -2.5 -1.1 2.1
C -2.3 -0.4 0.9
C -1.0 0.4 0.6
C -0.4 -0.2 -0.7
C 0.1 -1.6 -0.5
C 0.7 0.8 -1.1
O 0.7 1.5 -2.1
O 1.7 0.8 -0.3
C 2.8 1.7 -0.6
H -1.7 -1.1 2.8
H -3.4 -1.5 2.3
H -3.1 -0.3 0.2
H -0.3 0.3 1.4
H -1.2 1.4 0.5
H -1.1 -0.1 -1.5
H -0.7 -2.2 -0.2
H 0.9 -1.6 0.2
H 0.6 -1.9 -1.5
H 2.4 2.7 -0.7
H 3.2 1.4 -1.6
H 3.5 1.6 0.1

21
transition state, 235 kJ/mol above the reactant
C -1.8 -1.2 1.5
C -2.3 -0.1 0.7
C -1.4 0.9 0.4
C -0.3 -0.3 -1.1
C -0.1 -1.6 -0.6
C 0.8 0.7 -1.0
O 1.0 1.6 -1.8
O 1.7 0.5 -0.0
C 2.8 1.4 0.0
H -1.1 -1.0 2.2
H -2.5 -2.0 1.7
H -3.3 -0.2 0.2
H -0.6 1.1 1.0
H -1.7 1.7 -0.3
H -0.9 -0.1 -1.9
H -1.0 -1.6 0.5
H 0.8 -1.8 -0.1
H -0.6 -2.4 -1.1
H 2.5 2.4 0.0
H 3.4 1.2 -0.9
H 3.4 1.1 0.9

21
product, 87 kJ/mol relative to the reactant
C -0.8 -0.3 2.1
C -1.3 0.9 1.2
C -0.9 2.1 1.3
C -0.6 -1.2 -2.0
C -0.6 -2.4 -1.3
C 0.3 -0.1 -1.7
O 0.3 0.9 -2.3
O 1.2 -0.4 -0.7
C 2.1 0.6 -0.4
H -0.2 0.1 2.8
H -1.7 -0.7 2.6
H -1.9 0.6 0.4
H -0.2 2.4 2.1
H -1.2 2.9 0.6
H -1.3 -1.0 -2.7
H -0.4 -1.0 1.5
H 0.1 -2.6 -0.6
H -1.3 -3.2 -1.6
H 1.6 1.5 -0.1
H 2.7 0.9 -1.3
H 2.8 0.3 0.4

Bond lengths, start to saddle to product (Å; atoms in order): C3–C4 1.54, 2.18, 4.66; C5–H16 1.09, 1.39, 3.15; C1–H16 3.17, 1.35, 1.09